Calculated barriers (electronic energies, gas phase; relative to the pair in contact; ±2 kJ/mol)

reactant: CO[CH:1]=C=O.N#C[CH2-:2]
product: CO[C:1]#C[O-].N#C[CH3:2]
bonds: broken C1–H3; formed H3–C2
barrier: 20 kJ/mol

reactant: N#C[CH2-:3].O=C=C[O:1][CH3:2]
product: N#C[CH2:3][CH3:2].O=C=C[O-:1]
bonds: broken O1–C2; formed C2–C3
barrier: 97 kJ/mol

reactant: C=CC[CH:1]=C=O.C=C[O-:2]
product: C=CC[C:1]#C[O-].C=C[OH:2]
bonds: broken C1–H3; formed H3–O2
barrier: 20 kJ/mol

reactant: O=[C:1]=CC[CH:2]=[CH2:3].[O-]C=[CH2:4]
product: O=C[CH2:4][CH:2]1CC=[C:1]([O-])[CH2:3]1
bonds: formed C1–C3, C2–C4
barrier: 122 kJ/mol

reactant: C=CC[CH:1]=C=O.C=C[O-:2]
product: C=CC[CH:1]([C-]=O)[O:2]C=C
bonds: formed C1–O2
barrier: 156 kJ/mol